Computed reactions and their energies (gas phase, no zero-point energy; reactants and products apart; closed-shell steps only; from a machine-learned potential, ±0.7 kcal/mol)

Start: COS(=O)(=O)OCC(F)(F)F.N

| product | reaction energy (kcal/mol) | kind |
|---|---|---|
| COS(=O)(=O)O.NCC(F)(F)F | -6.7 |  |
| COS(N)(=O)(O)OCC(F)(F)F | +39.3 | addition |

Start: C[C@@H](C#CCl)[C@@H]1CC=NS1

| product | reaction energy (kcal/mol) | kind |
|---|---|---|
| CC=C=CCl.c1cnsc1 | -2.7 |  |

Start: CC#CC(N)(N)/N=C\N

| product | reaction energy (kcal/mol) | kind |
|---|---|---|
| CC#CC(=N)/N=C\N.N | +3.4 | loss of ammonia |
| CC#CC(=N)N.N=CN | +5.3 |  |
| CC1=CC(N)(N)N=CN1 | -35.4 |  |